Calculated barriers (gas phase, no zero-point energy; relative to separate molecules; machine-learned potential)

Reactions of O=C1CPC1F.OC1(F)CNC1

| product | barrier (kcal/mol) |
|---|---|
| CPC(F)C(=O)N1CC(O)(F)C1 | 43.4 ± 0.8 |
| O=C(CPCF)OC1(F)CNC1 | 57.8 ± 0.8 |
| CPC(F)C(=O)OC1(F)CNC1 | 59.0 ± 0.8 |
| O=CC(F)PCN1CC(O)(F)C1 | 72.1 ± 2.2 |